Computed reactions, easiest found (gas phase, electronic energies; relative to separate molecules; closed-shell steps only; machine-learned potential, ±0.8 kcal/mol)

From C=C(C#N)CS.PSC1=NCC1
  N#C[C@H](CS)C[C@]1(SP)CC=N1   activation energy 35.0 kcal/mol, ΔE = -19.7 kcal/mol
  C=C(CS)C(=N)C1(SP)CC=N1   activation energy 48.4 kcal/mol, ΔE = -6.7 kcal/mol
  C=C(C#N)CS/C(=N\CC)SP   activation energy 70.4 kcal/mol, ΔE = -29.5 kcal/mol

From C=C(C)P(C)Cl.CNOC1NN1
  CN(OC1NN1)C(C)(C)P(C)Cl   activation energy 59.0 kcal/mol, ΔE = -8.4 kcal/mol
  CNOC1NN1C(C)(C)P(C)Cl   activation energy 73.6 kcal/mol, ΔE = -18.9 kcal/mol